[1,6] hydrogen shift: 4 computed examples (electronic energies, gas phase; closed-shell steps only; ±0.02 eV)

reaction energy in eV
C=C/C=C(\C)SC>>C=[S+][C-](C)/C=C/C  1.28
CSC(=C=C=O)ON>>C/[S+]=C(/C#CO)O[NH-]  2.49
N#CCCB(O)O>>[NH+]#CCCB([O-])O  3.15
CC(=O)CN(C#[NH+])[N+](=O)[O-]>>CC(=[OH+])CN(C#N)[N+](=O)[O-]  0.36